Computed reactions, easiest found (electronic energies, gas phase; reactants and products apart)

{"reactant": "C=CC(CC)(NC)OF", "reactions_kcal_mol": [{"product": "C=COC(F)(CC)NC", "barrier": 27.8, "reaction_energy": -77.8, "error": 0.7}, {"product": "C=CC(F)(NC)OCC", "barrier": 32.3, "reaction_energy": -73.3, "error": 0.7}, {"product": "C=CC1(CC)ON1C.F", "barrier": 37.0, "reaction_energy": -24.9, "error": 2.1, "type": "loss of hydrogen fluoride"}, {"product": "C=C/C(CC)=N\\C.OF", "barrier": 43.1, "reaction_energy": 18.5, "error": 0.6}, {"product": "C=C=C(CC)NC.OF", "barrier": 50.5, "reaction_energy": 35.3, "error": 0.6}]}
{"reactant": "NC1(P)CNN1.SCOC1=CC1", "reactions_kcal_mol": [{"product": "P[C@]1([NH2+][C@@H]2C[C-]2OCS)CNN1", "barrier": 39.3, "reaction_energy": 25.0, "error": 0.8, "type": "addition"}]}